Isomers, calculated energies in kJ/mol (gas phase, electronic energies; best shapes found; machine-learned potential, ±2 kJ/mol)

CC1CCOCN1C < CN1CCCCOC1 < C=CC(C)N(C)CO ≈ C=NCOCCCC < C=CCCOCNC < [CH]N(C)C(C)CCO < C=[N+](C)C(C)CC[O-]
0, 22, 57, 57, 77, 181, 241